Isomers by computed energy, kcal/mol (gas phase, electronic energies; best shapes found)

B/C=C\NC < [BH2-]1CC=[NH+]C1 < C[NH+]1[BH2-]C=C1 < BC(C)C=N
0.0, 3.3 ± 0.3, 3.4 ± 0.3, 4.7 ± 0.3

C/N=C(\N)C(C)PC < CN/C(N)=C(/C)PC < C[NH2+]/C([NH-])=C(/C)PC < C[N-]/C([NH3+])=C(/C)PC
0.0, 5.2 ± 0.6, 35.8 ± 0.6, 50.7 ± 0.6

C=C=C([SiH3])OCBr < CC(=C=[SiH2])OCBr < [SiH3]C1=C(OCBr)C1
0.0, 4.8 ± 0.5, 10.9 ± 0.5

CC[C@@H](C)C(=O)[C@](C)(S)CO < CC[C@@H](C(C)=O)[C@](C)(S)CO < CC[C@]1([C@](C)(S)CO)O[C@@H]1C < C[CH-]/[O+]=C(\CC)C(C)(S)CO
0.0, 4.8 ± 0.8, 24.8 ± 0.8, 68.8 ± 0.8

NC1(C=O)CCNCN1 < N[C@]12CCN(CN1)[C@@H]2O < N=CNCC/C(N)=C\O < C=NCCC(N)(N)C=O < N=C(C=O)CCNCN < C=NC(N)(C=O)CCN
0.0, 1.5 ± 0.6, 8.7 ± 0.6, 11.4 ± 0.6, 11.8 ± 0.7, 13.2 ± 0.7

C=[N+](C)CCF < C[N+](C)=CCF < C[N+]1(C)CC1F
0.0, 0.6 ± 0.4, 14.8 ± 0.4

CC1=NC(C)NCC1 < C/C=N/C(C)CC=N < C=C(CCN)/N=C/C < CC1=CC[NH2+]C(C)[N-]1
0.0, 13.8 ± 0.6, 18.5 ± 0.6, 41.7 ± 0.6

CC1=NCC(=O)O1 < CC1N=CC(=O)O1 < O=C1CN2CC2O1 < OC1=CN2CC2O1 < C=C(O)OC1C=N1 < O=C(O)CN1C=C1
0.0, 6.2 ± 0.5, 32.1 ± 0.5, 58.9 ± 0.5, 73.0 ± 0.5, 81.3 ± 0.5

CCC1=N[C@@H]1[C@@H](C)[SiH3] < CC[C@]12C[C@@H]([SiH3])[C@H]1N2 < CCC1=[NH+][CH-]C([SiH3])C1
0.0, 2.8 ± 0.6, 5.1 ± 0.6

COC=C=C1SC=C1C < C=C(C)C(=S)C#COC < COC#CC1=C(C)CS1 < COC1=C=C=C(C)CS1
0.0, 2.2 ± 0.6, 5.8 ± 0.6, 26.4 ± 0.6